Calculated reactions, lowest barriers found (gas phase, no zero-point energy; products apart; from a machine-learned potential, ±0.6 kcal/mol)

{"reactant": "CCC(=O)[SiH](C)C#CN", "reactions_kcal_mol": [{"product": "CC[C@@]1(O)C(=C=N)[Si@@H]1C", "reaction_energy": 23, "barrier": 40}, {"product": "C/C=C(\\O)[SiH](C)C=C=N", "reaction_energy": -4, "barrier": 66}, {"product": "C/C=C(/O)[SiH](C)C#CN", "reaction_energy": 6, "barrier": 67, "type": "[1,3] hydrogen shift"}, {"product": "C.CCC(=O)[SiH]=C=C=N", "reaction_energy": 41, "barrier": 73, "type": "loss of methane"}, {"product": "CCC(=O)[SiH](C)C=C=N", "reaction_energy": -9, "barrier": 74}]}
{"reactant": "OC1=CSCCO1", "reactions_kcal_mol": [{"product": "C=C.O=C(O)C=S", "reaction_energy": 15, "barrier": 37, "type": "retro-[4+2] cycloaddition"}, {"product": "O=C=CSCCO", "reaction_energy": 10, "barrier": 49}, {"product": "O=C1CSCCO1", "reaction_energy": -17, "barrier": 51, "type": "[1,3] hydrogen shift"}, {"product": "C=COC(O)C=S", "reaction_energy": 21, "barrier": 81}]}